Computed reactions, easiest found (gas phase, electronic energies; reactants and products apart; closed-shell steps only; machine-learned potential)

**C=C/C(C=O)=C/CCNC**

| product | barrier (kcal/mol) | reaction energy (kcal/mol) | kind |
|---|---|---|---|
| C=CC(C=C)C=O.C=NC | 46.5 ± 0.7 | 25.1 ± 0.7 |  |
| C=C[C@]1(C=O)C[C@H]1CNC | 64.1 ± 2.1 | 7.5 ± 0.7 |  |
| C/C=C(/C=O)[C@H]1C[C@@H]1NC | 65.8 ± 0.7 | 0.9 ± 0.7 |  |

* * *

**C=CCOC(=O)CP(C)C**

| product | barrier (kcal/mol) | reaction energy (kcal/mol) | kind |
|---|---|---|---|
| C=CCOC(=C)O.C=PC | 59.6 ± 0.7 | 55.9 ± 0.7 |  |
| C=C=C.CP(C)CC(=O)O | 65.8 ± 0.7 | 24.9 ± 0.7 |  |
| C=CCO/C(O)=C/P(C)C | 69.7 ± 0.7 | 21.4 ± 0.7 | [1,3] hydrogen shift |
| CP(C)CC1(O)CC=CO1 | 75.1 ± 0.7 | 1.7 ± 0.7 |  |

* * *

**C=NC(N)O.O/C=N\[SiH3]**

| product | barrier (kcal/mol) | reaction energy (kcal/mol) | kind |
|---|---|---|---|
| NC(O)NCO/C=N\[SiH3] | 24.6 ± 0.7 | -14.5 ± 0.6 | addition |
| CN([C@@H](N)O)[C@H](O)N=[SiH2] | 39.2 ± 0.7 | 8.5 ± 0.6 | addition |
| CN([SiH2]/N=C\O)C(N)O | 39.5 ± 0.6 | -43.6 ± 0.6 | addition |

* * *

**OC1=NN1**

| product | barrier (kcal/mol) | reaction energy (kcal/mol) | kind |
|---|---|---|---|
| N=C=NO | 36.6 ± 2.0 | -5.2 ± 0.3 |  |
| NN=C=O | 51.8 ± 0.5 | -36.4 ± 0.3 |  |
| O=C1NN1 | 55.4 ± 2.0 | -16.3 ± 0.3 | [1,3] hydrogen shift |

* * *

**CO[C@H](N=C=S)[C@H](O)F**

| product | barrier (kcal/mol) | reaction energy (kcal/mol) | kind |
|---|---|---|---|
| COC(C=O)N=C=S.F | 51.1 ± 0.6 | 14.4 ± 0.6 | loss of hydrogen fluoride |
| CO[C@@H](F)[C@@H](O)N=C=S | 56.9 ± 0.7 | 0.2 ± 0.6 |  |
| CO/C(=C\O)N=C=S.F | 59.9 ± 0.6 | 16.6 ± 0.6 | loss of hydrogen fluoride |
| C=O.OC(F)/C=N/C=S | 61.7 ± 0.6 | 32.1 ± 0.6 | loss of formaldehyde |
| CO/C=N\C=S.O=CF | 67.3 ± 0.6 | 21.5 ± 0.6 |  |
| CO.O/C(F)=C/N=C=S | 84.2 ± 0.6 | 23.0 ± 0.6 | loss of methanol |

* * *

**C=CCC(=O)OC([SiH3])C=C**

| product | barrier (kcal/mol) | reaction energy (kcal/mol) | kind |
|---|---|---|---|
| C=CCC(=O)OC/C=C/[SiH3] | 42.6 ± 0.7 | -4.4 ± 0.7 | [3,3] sigmatropic shift |
| C=CC[C@H]1O[SiH2][C@H](C=C)O1 | 51.0 ± 0.8 | -19.2 ± 0.7 |  |
| CC1CC=C([SiH3])OC(=O)C1 | 54.2 ± 0.7 | -21.6 ± 0.7 |  |
| C=C=C[SiH3].C=CCC(=O)O | 59.3 ± 0.7 | 17.9 ± 0.7 |  |
| C=CC=[SiH2].C=CCC(=O)O | 62.9 ± 0.7 | 24.7 ± 0.7 |  |
| C=CCC1(O)CC=C([SiH3])O1 | 64.8 ± 0.7 | -2.9 ± 0.7 |  |
| C=CCC(=O)C/C=C\O[SiH3] | 64.9 ± 0.8 | -17.4 ± 0.7 |  |
| C=CC1O[SiH2]1.C=CCC=O | 65.0 ± 0.7 | 25.4 ± 0.7 |  |
| C=C/C=C(\O)OC([SiH3])C=C | 72.2 ± 0.7 | 21.9 ± 0.7 | [1,3] hydrogen shift |
| C=CC(O)[SiH3].C=CC=C=O | 73.4 ± 0.7 | 35.9 ± 0.7 |  |

* * *

**C/C=C(\S)C(O)(CC)CO**

| product | barrier (kcal/mol) | reaction energy (kcal/mol) | kind |
|---|---|---|---|
| CCC(=S)C(O)(CC)CO | 47.9 ± 0.7 | -5.8 ± 0.7 |  |
| C=O.CC/C(O)=C(/S)CC | 48.6 ± 0.7 | 14.9 ± 0.7 | loss of formaldehyde |
| C/C=C(S)/C(=C/C)CO.O | 70.5 ± 0.7 | 13.7 ± 0.7 | loss of water |
| C/C=C(S)/C(=C\O)CC.O | 72.4 ± 0.7 | 8.1 ± 0.7 | loss of water |

* * *

**C=C(/C=C/CC#N)C(=O)O**

| product | barrier (kcal/mol) | reaction energy (kcal/mol) | kind |
|---|---|---|---|
| N#CCC1C=C(C(=O)O)C1 | 43.4 ± 0.7 | 8.9 ± 0.7 | ring closure (ring of 4) |
| CC1(/C=C/CC#N)OC1=O | 62.9 ± 0.7 | 27.5 ± 0.7 |  |
| C=C/C=C/CC#N.O=C=O | 74.7 ± 0.7 | -4.7 ± 0.7 | loss of carbon dioxide |
| C=C/C=C(\CC#N)C(=O)O | 77.9 ± 0.7 | -0.9 ± 0.7 | [1,5] shift of a group |

* * *

**NOC1=CC1Cl.O=NCS**

| product | barrier (kcal/mol) | reaction energy (kcal/mol) | kind |
|---|---|---|---|
| NO[C@]1(O/N=C/S)C[C@@H]1Cl | 23.6 ± 0.7 | -55.0 ± 0.7 | addition |
| NOC1=C(Cl)C1ONCS | 25.6 ± 0.7 | -16.9 ± 0.7 | addition |
| NO[C@H]1[C@@H](Cl)[C@@H]1O/N=C/S | 26.5 ± 0.7 | -48.9 ± 0.7 | addition |
| NOC1(ONCS)C=C1Cl | 27.3 ± 0.7 | -23.4 ± 0.7 | addition |

* * *

**C=CC(=C)CCO**

| product | barrier (kcal/mol) | reaction energy (kcal/mol) | kind |
|---|---|---|---|
| C=CC(=C)C.C=O | 44.6 ± 0.3 | 18.5 ± 0.3 | loss of formaldehyde |
| OCCC1=CCC1 | 47.0 ± 0.4 | 9.5 ± 0.3 | ring closure (ring of 4) |
| C=C1CCOC1C | 59.7 ± 0.3 | -8.0 ± 0.3 |  |
| C=C1CCOCC1 | 68.2 ± 0.3 | -9.4 ± 0.3 |  |
| C=CC(=C)C=C.O | 71.4 ± 0.3 | 12.3 ± 0.3 | loss of water |
| C=CC1CCOC1 | 76.8 ± 0.3 | -3.2 ± 0.3 |  |

* * *

**CC[SiH](O)C=O**

| product | barrier (kcal/mol) | reaction energy (kcal/mol) | kind |
|---|---|---|---|
| CC[Si@H]1O[C@H]1O | 51.5 ± 0.4 | 29.8 ± 0.4 |  |
| CC[Si@H]1O[C@@H]1O | 51.5 ± 0.5 | 30.4 ± 0.4 |  |
| [CH2-]/[O+]=[Si](\O)CC | 52.3 ± 0.4 | 29.9 ± 0.4 |  |
| CCC=O.[OH+]=[SiH-] | 60.8 ± 0.4 | 42.7 ± 0.4 |  |
| CC/[Si](O)=C\O | 65.4 ± 0.4 | 30.3 ± 0.4 | [1,3] hydrogen shift |
| CC.O=C[SiH]=O | 69.8 ± 0.4 | 45.2 ± 0.4 | loss of ethane |

* * *

**C=CCC(=O)OC(C=C)c1ccco1**

| product | barrier (kcal/mol) | reaction energy (kcal/mol) | kind |
|---|---|---|---|
| C=C[C@H](O[C@@H]1C=CCO1)c1ccco1 | 97.5 ± 2.1 | 17.9 ± 0.6 |  |